Computed reactions, easiest found (electronic energies, gas phase; relative to separate molecules; ±0.7 kcal/mol)

C/C=C/CCl.c1ccoc1

| product | reaction energy (kcal/mol) | barrier (kcal/mol) |
|---|---|---|
| C=C[C@H](CCl)[C@@H]1CC=CO1 | -6.2 | 42.8 |
| C=C[C@H](CCl)[C@H]1C=COC1 | -4.2 | 45.6 |
| C[C@H](/C=C/Cl)[C@@H]1C=COC1 | -4.5 | 45.7 |
| C[C@H](/C=C\Cl)[C@@H]1C=COC1 | -5.0 | 45.8 |

---

N#CC=C1SS1.S=C=CS

| product | reaction energy (kcal/mol) | barrier (kcal/mol) |
|---|---|---|
| N#CC1C(=S)S[SH+]C=C1[S-] | -14.5 | 13.6 |
| N=C(C=C1SS1)C(=S)C=S | -14.4 | 26.0 |
| N#CC1[SH+]C=C([S-])C12SS2 | -6.9 | 29.8 |
| S=C(CS)N=C=C=C1SS1 | 6.3 | 51.8 |